Computed reactions, easiest found (gas phase, no zero-point energy; products apart; from a machine-learned potential, ±1.8 kJ/mol)

C#CP(C)C=N

| product | barrier (kJ/mol) | reaction energy (kJ/mol) | kind |
|---|---|---|---|
| CP1=C=CNC=1 | 106 | +61 | ring closure (ring of 5) |
| C=C=PC.[C-]#[NH+] | 226 | +97 |  |
| CP=C=CC=N | 267 | -21 | [1,3] shift of a group |